Computed activation energies (gas phase, electronic energies; closed-shell steps only; machine-learned potential)

reaction, barrier (kJ/mol)
COC[C@H](N)[C@H](C)CO>>C=C(C)C(N)COC.O  304 ± 3
COC[C@H](N)[C@H](C)CO>>C.C[C@H](CO)[C@@]1(N)CO1  330 ± 3
COC[C@H](N)[C@H](C)CO>>COC[C@@H](C)[C@@H](N)CO  337 ± 3
COC[C@H](N)[C@H](C)CO>>C=CC(N)COC.CO  373 ± 9
COC[C@H](N)[C@H](C)CO>>C=O.CCC(N)COC  374 ± 3
COC[C@H](N)[C@H](C)CO>>CC(C=N)CO.COC  415 ± 3
COC[C@H](N)[C@H](C)CO>>CCCO.COCC=N  433 ± 3